Isomers by computed energy, kcal/mol (electronic energies, gas phase; best shapes found; ±0.7 kcal/mol)

isomer,energy
C/N=C1\OC(N)CC1=C=O,0.0
C=NC(=O)C(=C=O)C(C)N,1.2
C=NC(=C=C=O)OC(C)N,28.1